Loss of hydrogen cyanide: 7 computed examples (gas phase, electronic energies; products apart; closed-shell steps only; machine-learned potential)

barrier, reaction energy in kJ/mol
N=CC[C@H]1CNC[C@@H]1N | C#N.C[C@H]1CNC[C@@H]1N | 456 ± 9 | 35 ± 3
CCC(N)CCC#N | C#N.C=CC(N)CC | 413 ± 2 | 132 ± 2
C=NCC(=C)P(C)C(=C)C | C#N.C=C(C)P(C)C(=C)C | 189 ± 3 | -1 ± 3
C=CC(S)(C#N)N1CC1 | C#N.C=CC(=S)N1CC1 | 211 ± 3 | 62 ± 3
CO/N=C\CSC=N | C#N.CO/N=C\CS | 272 ± 2 | 52 ± 2
C=NOC(Cl)OCC | C#N.CCOC(O)Cl | 235 ± 2 | -127 ± 2
C=NNC1=C(N)OCC(C)N1 | C#N.C[C@H]1CO[C@H](N)C(=N)N1 | 124 ± 3 | -99 ± 3